Loss of formic acid, calculated barrier (gas phase, no zero-point energy; closed-shell steps only; ±0.6 kcal/mol)

(barrier; kcal/mol)
C[C@H](N)[C@@](N)(S)OC=O | CC(N)C(N)=S.O=CO | 13.4
N#CC(Cl)(N=O)OCO | N=C=C(Cl)N=O.O=CO | 58.3
N#CC(Cl)(N=O)OCO | N#C/C(Cl)=N/O.O=CO | 42.5
C=C(/C=C/C)C(O)O | C=C/C=C/C.O=CO | 80.2
CC(C)(Cl)OC=O | C=C(C)Cl.O=CO | 50.3
COC(=C=NN)C(O)O | COC=C=NN.O=CO | 71.8
CP(CN)OC=O | C=PCN.O=CO | 47.0